[1,4] hydrogen shift, calculated (electronic energies, gas phase; closed-shell steps only; machine-learned potential)

(barrier, reaction energy; eV)
- CS/C=C/C(C)=O → [CH2-]/[S+]=C/CC(C)=O: 3.69 ± 0.09, 1.67 ± 0.02
- C=CC(=O)C[SiH3] → C=CC(=[OH+])C[SiH2-]: 2.28 ± 0.02, 1.67 ± 0.02
- CCC(O)=C=NC → CCC([O-])=C=[NH+]C: 1.53 ± 0.02, 0.23 ± 0.02
- CC1=NCC(=O)C1=S → C=C1[N-]CC(=O)C1=[SH+]: 2.77 ± 0.09, 1.95 ± 0.10
- CC=C=C(Cl)SC → C=[S+][C-](Cl)/C=C/C: 1.78 ± 0.02, 0.60 ± 0.02
- C/C=C/C(=O)CNC(C)=O → CC/C=C([O-])\C=[NH+]\C(C)=O: 2.72 ± 0.03, 1.47 ± 0.09